Addition, calculated (gas phase, electronic energies; relative to separate molecules; closed-shell steps only; from a machine-learned potential)

reaction energy in kcal/mol
- FC1=C(Br)CC1.N#COC(=N)Cl → N#CO[C@](N)(Cl)[C@@]1(Br)CC=C1F: -22.0 ± 0.8
- CC(=S)P(C)C.O=C(Br)CF → C=C(SC(O)(Br)CF)P(C)C: -4.1 ± 0.8
- N#CSSCO.S=CC1CN=N1 → N=C(SSCO)N1N=CC1C=S: -19.4 ± 0.8
- COC(=O)SC.ClCC1=NN1 → COC(O)(SC)C1(CCl)N=N1: -12.4 ± 0.8
- CC1=CCC1C.NC1CC(=S)O1 → C[C@H]1C=C[C@]1(C)[C@@]1(S)C[C@@H](N)O1: -9.1 ± 0.8
- CS/C(C)=N/N.C[C@H](N)[C@@H](N)F → CS[C@](C)(NN)N[C@@H](F)[C@H](C)N: -3.7 ± 0.8
- C=N/C(N)=C/N.NC(=O)C1NO1 → C=NC(=N)[C@H](N)[C@](N)(O)[C@@H]1NO1: -3.7 ± 0.9
- C#CNCOC.CC1C=CPN1 → C=C(NCOC)N1PC=CC1C: -44.0 ± 0.8
- CC#N.[CH2-][S+](C)C → C/[C-]=N/C[S+](C)C: 32.7 ± 0.5
- C/C=C1/CC1=N.CN1NC[SiH2]1 → CCC1=C(N[SiH]2CNN2C)C1: -47.0 ± 0.8
- C=C1COC=N1.O=CC1=CCC1 → C=C1CO[C@H]([C@H]2CCC2=C=O)N1: -9.5 ± 0.8
- C/N=C(\Cl)OC.SN1CC1CCl → CO[C@H](Cl)N(C)SN1C[C@H]1CCl: -8.0 ± 0.8
- C/C=C(\C)N=S.O=C1OC2=C1C2 → C/C=C(\C)N([S-])C12CC1=[O+]C2=O: -50.4 ± 2.3
- C/C=C/C#CCl.O=C1PCC1=S → C=C[C@H](C#CCl)S[C@@H]1CPC1=O: -15.8 ± 0.8
- C/C=N/S.CC1(P)CN1 → C[C@H](NS)N1C[C@]1(C)P: -14.3 ± 0.6